[3+1] cycloaddition, calculated reaction energy (gas phase, no zero-point energy; relative to separate molecules; ±3 kJ/mol)

(reaction energy; kJ/mol)
CP(C)C.O=[N+]([O-])/C=C/[N+](=O)[O-] → CP1(C)(C)ON(/C=C/[N+](=O)[O-])O1: -103
CP(C)C.O=[N+]([O-])/C=C\B(O)O → CP1(C)(C)ON(/C=C\B(O)O)O1: -83
CP(C)C.O=[N+]([O-])/C=C/S → CP1(C)(C)ON(/C=C/S)O1: -65
CC(C)/C=C\[N+](=O)[O-].CP(C)C → CC(C)/C=C\N1OP(C)(C)(C)O1: -70
N#CC/C=C/[N+](=O)[O-].P → N#CC/C=C/N1O[PH3]O1: -13
O=[N+]([O-])/C=C/OC(F)(F)F.P → FC(F)(F)O/C=C/N1O[PH3]O1: -11
C=C[N+](=O)[O-].P → C=CN1O[PH3]O1: -9
O=[N+]([O-])/C=C/C1CO1.P → C(=C\N1O[PH3]O1)/C1CO1: -9
CC(C)/C=C/[N+](=O)[O-].P → CC(C)/C=C/N1O[PH3]O1: -3
COC/C=C\[N+](=O)[O-].P → COC/C=C\N1O[PH3]O1: -8